Calculated reactions, lowest barriers found (electronic energies, gas phase; reactants and products apart; closed-shell steps only)

reaction, barrier, reaction energy (kcal/mol)
C[C@@H]1[C@@H](F)OCN[C@]1(N)O>>C[C@@H](C(N)=O)[C@@H](F)OCN  44.2 ± 0.7  -6.6 ± 0.7
C[C@@H]1[C@@H](F)OCN[C@]1(N)O>>C[C@H]1C(N)=NCO[C@@H]1F.O  46.2 ± 0.7  6.1 ± 0.7
C[C@@H]1[C@@H](F)OCN[C@]1(N)O>>CC1=COCNC1(N)O.F  58.3 ± 0.7  16.1 ± 0.7
C[C@@H]1[C@@H](F)OCN[C@]1(N)O>>C=N[C@](N)(O)[C@H](C)[C@H](O)F  58.5 ± 0.7  11.7 ± 0.7
C[C@@H]1[C@@H](F)OCN[C@]1(N)O>>C[C@@H](C(=N)O)[C@@H](F)OCN  61.8 ± 0.7  6.9 ± 0.7
C[C@@H]1[C@@H](F)OCN[C@]1(N)O>>C[C@H]1C(O)=NCO[C@@H]1F.N  62.2 ± 0.7  6.6 ± 0.7
C[C@@H]1[C@@H](F)OCN[C@]1(N)O>>CCC(F)OCNC(N)=O  76.3 ± 0.7  -9.0 ± 0.7
C/C=C(\N)[SiH3].O=C(F)CF>>C/C=C(/[SiH3])NC(=O)CF.F  25.1 ± 0.7  -16.3 ± 0.7
C/C=C(\N)[SiH3].O=C(F)CF>>C/C=C(\N)[SiH2]OC(F)CF  34.1 ± 0.7  -37.5 ± 0.7
C/C=C(\N)[SiH3].O=C(F)CF>>C=C[C@@](N)([SiH3])[C@@](O)(F)CF  41.4 ± 0.7  -3.7 ± 0.7
C/C=C(\N)[SiH3].O=C(F)CF>>C=C[C@@](N)([SiH3])O[C@@H](F)CF  43.0 ± 0.7  8.7 ± 0.7
C/C=C(\N)[SiH3].O=C(F)CF>>C/C=C(\N)[SiH2]F.CC(=O)F  63.5 ± 0.7  -60.0 ± 0.7
C=C[C@@](C)(CP)[C@@H](N)CC>>C/C=C(/C)C(N)CC.C=P  47.9 ± 0.7  22.1 ± 0.7
C=C[C@@](C)(CP)[C@@H](N)CC>>CC[C@@H]1N[C@H](C)[C@@]1(C)CP  71.6 ± 0.7  2.3 ± 0.7
C=C[C@@](C)(CP)[C@@H](N)CC>>CC[C@H](N)[C@]1(C)CP[C@@H]1C  75.2 ± 0.8  -7.3 ± 0.7
C=C[C@@](C)(CP)[C@@H](N)CC>>C=CC(C)CP.CCC=N  95.6 ± 0.7  17.4 ± 0.7
C=C[C@@](C)(CP)[C@@H](N)CC>>C[C@@]1(CP)CCCC[C@@H]1N  105.8 ± 0.7  -21.4 ± 0.7
C=C/C=C(\F)Br>>FC1(Br)C=CC1  48.7 ± 0.5  6.1 ± 0.4
C=C/C=C(\F)Br>>C=C/C(F)=C/Br  115.0 ± 0.4  -1.7 ± 0.4
C=CC1=COC=CO1>>C1=COC2CC=C2O1  42.1 ± 0.3  11.7 ± 0.3
C=CC1=COC=CO1>>C#C.C=CC(=O)C=O  69.3 ± 0.3  27.8 ± 0.4
C1=N[C@@H]2ON[C@H]12.S=C=C1C=CO1>>S=C1C2=C[C@H](O2)[C@@H]2[C@H]3NO[C@H]3N12  19.9 ± 0.9  -22.3 ± 0.8
CCCC1CCCC2=C1C2=N>>CCCC1CCCC=C1C#N  55.8 ± 0.8  -55.5 ± 0.8
CCCC1CCCC2=C1C2=N>>CCCC1C=C(C#N)CCC1  57.7 ± 0.8  -55.5 ± 0.8
CCCC1CCCC2=C1C2=N>>C=C.C=C1C(=N)/C1=C\CCC  64.4 ± 0.8  45.2 ± 0.8
CCO[C@@H](C)NC(=O)[C@@H](C)O>>CCOC(C)N/C(O)=C(/C)O  70.7 ± 0.8  27.3 ± 0.8
CCO[C@@H](C)NC(=O)[C@@H](C)O>>C=CC(=O)NC(C)OCC.O  72.5 ± 0.8  15.7 ± 0.8
CCO[C@@H](C)NC(=O)[C@@H](C)O>>C.CCOC(C)NC(=O)C=O  90.0 ± 0.8  15.0 ± 0.8
CCO[C@@H](C)NC(=O)[C@@H](C)O>>CCO.CCOC(C)N=C=O  94.7 ± 0.8  22.3 ± 0.8